[R]c1ccccn1 with vinyl alcohol (addition): calculated barriers for 5 substituents R (gas phase, electronic energies; relative to separate molecules; lowest routes found; from a machine-learned potential, ±0.7 kcal/mol)

R = methoxycarbonyl: C=CO.COC(=O)c1ccccn1 → COC(=O)C1(CC=O)CC=CC=N1

| R | barrier (kcal/mol) | reaction energy (kcal/mol) |
|---|---|---|
| H | 43 | -1 |
| bromo | 43 | -2 |
| chloro | 44 | -1 |
| methoxycarbonyl | 44 | 1 |
| mercapto | 46 | 3 |